Easiest reactions found, calculated (gas phase, electronic energies; relative to separate molecules; products apart, ions in contact; closed-shell steps only; machine-learned potential)

From C=CN(C)C(C)(C)ONC

| product | barrier (kcal/mol) | reaction energy (kcal/mol) | kind |
|---|---|---|---|
| C/C=N\C.C=C(C)ONC | 57 ± 1 | +20 ± 1 |  |
| CN1[CH-]C[NH+](C)OC1(C)C | 58 ± 1 | +57 ± 1 | ring closure (ring of 6) |
| C=CN(C)C(C)(C)O.C=N | 58 ± 1 | -18 ± 1 |  |
| CN1CCN(C)C(C)(C)O1 | 93 ± 1 | -13 ± 1 |  |


From CCC(N=C=C/C=C\N)NO

| product | barrier (kcal/mol) | reaction energy (kcal/mol) | kind |
|---|---|---|---|
| CCC(/N=C\C=C/C=N)NO | 31 ± 1 | -3 ± 1 | [1,5] hydrogen shift |
| CCC(=N)N=C=C/C=C\N.O | 64 ± 1 | -28 ± 1 | loss of water |


From CC1(O)CC(C=O)=N1

| product | barrier (kcal/mol) | reaction energy (kcal/mol) | kind |
|---|---|---|---|
| C=C(C=O)/N=C(\C)O | 25 ± 1 | -18 ± 1 | ring opening |
| C=C(C=O)/N=C(/C)O | 38 ± 1 | -18 ± 1 | ring opening |
| C=C(C)O.N#CC=O | 54 ± 1 | +9 ± 1 | retro-[2+2] cycloaddition |
| CC(=O)CC(=N)C=O | 56 ± 1 | -18 ± 1 |  |


From C=C=C(N)NN.N=CNCCN

| product | barrier (kcal/mol) | reaction energy (kcal/mol) | kind |
|---|---|---|---|
| C=C(/C(N)=N/N)C(N)NCCN | 24 ± 1 | -38 ± 1 | addition |


From CC(N)(Cl)C(=S)CCl

| product | barrier (kcal/mol) | reaction energy (kcal/mol) | kind |
|---|---|---|---|
| CC(=N)C(=S)CCl.Cl | 20 ± 1 | +12 ± 1 | loss of hydrogen chloride |
| C=C(N)C(=S)CCl.Cl | 25 ± 1 | +13 ± 1 | loss of hydrogen chloride |
| C[C@@]1(Cl)N[C@]1(S)CCl | 48 ± 1 | +13 ± 1 |  |
| NC(CCl)C(=S)CCl | 57 ± 1 | +4 ± 1 |  |
| CC1(Cl)NC1=S.CCl | 95 ± 1 | +38 ± 1 | loss of chloromethane |


From CN(N)C(Br)=C=C/C=N/CO

| product | barrier (kcal/mol) | reaction energy (kcal/mol) | kind |
|---|---|---|---|
| C[N+](=N)/C(Br)=C/C=C\[N-]CO | 31 ± 1 | -10 ± 1 | [1,4] hydrogen shift |
| CN=N.OC/N=C/CC#CBr | 60 ± 1 | +24 ± 1 |  |
| C=NC(Br)=C=C/C=N/CO.N | 73 ± 1 | -11 ± 1 | loss of ammonia |


From OCC1=C=CNC=C1

| product | barrier (kcal/mol) | reaction energy (kcal/mol) | kind |
|---|---|---|---|
| C#C/C(=C\C=N)CO | 28 ± 1 | +3 ± 1 | ring opening |
| OCC1=CCNC#C1 | 88 ± 1 | +41 ± 1 | [1,5] hydrogen shift |
| C1=C=CNCC=1.C=O | 91 ± 1 | +67 ± 1 | loss of formaldehyde |
| C1=CNCC2OCC=12 | 95 ± 1 | +34 ± 1 |  |


From C[C@@H]1[C@@H](N)N1N.ON=C1SS1

| product | barrier (kcal/mol) | reaction energy (kcal/mol) | kind |
|---|---|---|---|
| C[C@@H]1[C@@H]([NH2+]/C(=N\O)S[S-])N1N | 21 ± 1 | -13 ± 1 |  |
| C[C@@H]1[C@@H](N/C(=N\O)SS)N1N | 22 ± 1 | -32 ± 1 |  |


From C=C(F)OC.C=C(S)CC=N

| product | barrier (kcal/mol) | reaction energy (kcal/mol) | kind |
|---|---|---|---|
| COC(C)(F)CC(=S)CC=N | 24 ± 1 | -31 ± 1 | addition |
| COC(F)CCC(=S)CC=N | 35 ± 1 | -28 ± 1 | addition |
| COC(F)CC/C(S)=C/C=N | 43 ± 1 | -29 ± 1 | addition |


From COOCBr

| product | barrier (kcal/mol) | reaction energy (kcal/mol) | kind |
|---|---|---|---|
| C=O.COBr | 41 ± 2 | -8 ± 1 | loss of formaldehyde |
| OCOCBr | 62 ± 1 | -62 ± 1 |  |


From C[N+](C)=CCO

| product | barrier (kcal/mol) | reaction energy (kcal/mol) | kind |
|---|---|---|---|
| C[N+]1(C)CC1O | 41 ± 1 | +11 ± 1 |  |
| CN(C)CC=[OH+] | 41 ± 1 | +36 ± 1 | [1,2] hydrogen shift |
| CN(C)[C]C[OH2+] | 58 ± 1 | +57 ± 1 | [1,3] hydrogen shift |
| C=O.C=[N+](C)C | 80 ± 1 | +12 ± 1 | loss of formaldehyde |
| COC=[N+](C)C | 135 ± 1 | -5 ± 1 |  |


From CC1(C(=S)Cl)CCCO1

| product | barrier (kcal/mol) | reaction energy (kcal/mol) | kind |
|---|---|---|---|
| C/C(CCC=O)=C(/S)Cl | 47 ± 1 | +4 ± 1 |  |
| C[C@@]1(CCC=O)S[C@H]1Cl | 47 ± 1 | +2 ± 1 |  |
| C[C@@]1([C@@H]([S-])Cl)CCC=[O+]1 | 52 ± 2 | +47 ± 1 | [1,4] hydrogen shift |
| C[C@@]12CC[C@@H](O1)[C@]2(S)Cl | 62 ± 2 | +10 ± 1 |  |
| C=CCO/C(C)=C(\S)Cl | 62 ± 1 | +26 ± 1 |  |
| C=C(CCCO)C(=S)Cl | 67 ± 1 | +11 ± 1 |  |
| C=CCC(C)(O)C(=S)Cl | 86 ± 1 | +7 ± 1 |  |
| C/C(=C/CCO)C(=S)Cl | 88 ± 1 | +12 ± 1 |  |